Calculated reactions, lowest barriers found (electronic energies, gas phase; products apart, ions in contact; closed-shell steps only; machine-learned potential)

CCCC(=O)CC(=O)OC
→ CCC/C(O)=C/C(=O)OC: Ea = 267 ± 2 kJ/mol, reaction energy -14 ± 2 kJ/mol
→ CC/C=C1\CC(O)(OC)O1: Ea = 269 ± 2 kJ/mol, reaction energy 145 ± 2 kJ/mol
→ CCCC(=O)C=C=O.CO: Ea = 307 ± 2 kJ/mol, reaction energy 144 ± 2 kJ/mol  (loss of methanol)
→ CC/C=C(\O)CC(=O)OC: Ea = 313 ± 2 kJ/mol, reaction energy 31 ± 2 kJ/mol  ([1,3] hydrogen shift)
→ C=CC.COC(=O)CC=O: Ea = 330 ± 2 kJ/mol, reaction energy 127 ± 2 kJ/mol  (loss of propene)
→ CCC=C=O.COC(C)=O: Ea = 372 ± 2 kJ/mol, reaction energy 111 ± 2 kJ/mol

---

O=C(CB(O)O)CC1CO1
→ C=C=O.C=CCOB(O)O: Ea = 191 ± 3 kJ/mol, reaction energy -11 ± 3 kJ/mol  (loss of ketene)
→ O=C(/C=C/CO)CB(O)O: Ea = 237 ± 3 kJ/mol, reaction energy -34 ± 3 kJ/mol
→ CC(=O)CC(=O)CB(O)O: Ea = 275 ± 9 kJ/mol, reaction energy -105 ± 3 kJ/mol
→ O=CCCC(=O)CB(O)O: Ea = 288 ± 9 kJ/mol, reaction energy -91 ± 3 kJ/mol
→ OB(O)C/C(O)=C/C1CO1: Ea = 304 ± 3 kJ/mol, reaction energy 56 ± 3 kJ/mol  ([1,3] hydrogen shift)
→ CC1CO1.O=C=CB(O)O: Ea = 396 ± 3 kJ/mol, reaction energy 86 ± 3 kJ/mol

---

O=NOCC(=O)CBr
→ N=O.O=CC(=O)CBr: Ea = 189 ± 2 kJ/mol, reaction energy 67 ± 2 kJ/mol
→ O=NOCC1(Br)CO1: Ea = 270 ± 2 kJ/mol, reaction energy 94 ± 2 kJ/mol
→ O=NOC/C(O)=C\Br: Ea = 286 ± 2 kJ/mol, reaction energy 47 ± 2 kJ/mol  ([1,3] hydrogen shift)
→ O=NO/C=C(/O)CBr: Ea = 288 ± 2 kJ/mol, reaction energy 37 ± 2 kJ/mol  ([1,3] hydrogen shift)
→ O=C1COC1.O=NBr: Ea = 299 ± 3 kJ/mol, reaction energy 88 ± 3 kJ/mol

---

CC(=O)C[N+](=O)[O-]
→ C=[N+]([O-])OC(C)=O: Ea = 202 ± 2 kJ/mol, reaction energy 37 ± 2 kJ/mol  ([1,3] shift of a group)
→ C=C=O.C=[N+]([O-])O: Ea = 252 ± 2 kJ/mol, reaction energy 165 ± 2 kJ/mol  (loss of ketene)
→ CC(=O)/C=[N+](/[O-])O: Ea = 253 ± 2 kJ/mol, reaction energy 16 ± 2 kJ/mol  ([1,3] hydrogen shift)
→ CC(=O)CON=O: Ea = 278 ± 2 kJ/mol, reaction energy 5 ± 2 kJ/mol  ([1,2] shift of a group)

---

COP(=O)(CC(=O)CC1CC1)OC
→ COP1(O)(OC)C/C(=C/C2CC2)O1: Ea = 195 ± 4 kJ/mol, reaction energy 114 ± 4 kJ/mol

---

C=C(C)CC(=O)CCCO
→ CC1(C)CC(=O)C1CCO: Ea = 282 ± 9 kJ/mol, reaction energy 0 ± 2 kJ/mol
→ C=C(C)CC(=O)CC.C=O: Ea = 409 ± 2 kJ/mol, reaction energy 81 ± 2 kJ/mol  (loss of formaldehyde)
→ C[C@@H]1CC(=O)CC[C@H](O)C1: Ea = 424 ± 2 kJ/mol, reaction energy -69 ± 2 kJ/mol

---

CC(=O)CCc1ccccc1
→ C/C(O)=C\Cc1ccccc1: Ea = 286 ± 2 kJ/mol, reaction energy 50 ± 2 kJ/mol  ([1,3] hydrogen shift)
→ C=C(C)OC1C=CC=CC1=C: Ea = 288 ± 2 kJ/mol, reaction energy 216 ± 2 kJ/mol  ([3,3] sigmatropic shift)
→ C/C(O)=C/Cc1ccccc1: Ea = 289 ± 2 kJ/mol, reaction energy 46 ± 2 kJ/mol
→ C=C(O)CCc1ccccc1: Ea = 289 ± 2 kJ/mol, reaction energy 48 ± 2 kJ/mol  ([1,3] hydrogen shift)
→ C=C1CCC2(C=CC=CC2)O1: Ea = 292 ± 2 kJ/mol, reaction energy 146 ± 2 kJ/mol
→ CC1=CCC2(C=CC=CC2)O1: Ea = 326 ± 9 kJ/mol, reaction energy 138 ± 2 kJ/mol
→ C=C1CC[C@@H]2C=CC=C[C@H]2O1: Ea = 334 ± 2 kJ/mol, reaction energy 167 ± 2 kJ/mol
→ C=C=O.CCc1ccccc1: Ea = 389 ± 2 kJ/mol, reaction energy 119 ± 2 kJ/mol  (loss of ketene)
→ C=CC(C)=O.c1ccccc1: Ea = 413 ± 2 kJ/mol, reaction energy 106 ± 2 kJ/mol

---

CC(=O)CCC(=O)CS
→ CC(=O)CCC1(O)CS1: Ea = 153 ± 3 kJ/mol, reaction energy 44 ± 3 kJ/mol
→ CC1=CCC(O)(CS)O1: Ea = 191 ± 3 kJ/mol, reaction energy 26 ± 3 kJ/mol
→ CC1(O)CC/C(=C/S)O1: Ea = 194 ± 3 kJ/mol, reaction energy 26 ± 3 kJ/mol
→ CC(=O)CC/C(O)=C/S: Ea = 291 ± 3 kJ/mol, reaction energy 30 ± 3 kJ/mol  ([1,3] hydrogen shift)
→ CCC(C)=O.O=C1CS1: Ea = 298 ± 3 kJ/mol, reaction energy 121 ± 3 kJ/mol
→ C=C(O)CCC(=O)CS: Ea = 301 ± 3 kJ/mol, reaction energy 56 ± 3 kJ/mol  ([1,3] hydrogen shift)
→ C/C(O)=C/CC(=O)CS: Ea = 306 ± 3 kJ/mol, reaction energy 43 ± 3 kJ/mol  ([1,3] hydrogen shift)

---

CS(=O)CC(=O)C[N+](=O)[O-]
→ C[S+]1CC([O-])([N+](=O)[O-])CO1: Ea = 220 ± 3 kJ/mol, reaction energy 145 ± 3 kJ/mol
→ C=[N+]([O-])OC(=O)CS(C)=O: Ea = 225 ± 3 kJ/mol, reaction energy 45 ± 3 kJ/mol  ([1,3] shift of a group)
→ C[S+]=O.O=C1CON([O-])C1: Ea = 263 ± 9 kJ/mol, reaction energy 166 ± 9 kJ/mol
→ CS(=O)CC(=O)CON=O: Ea = 266 ± 3 kJ/mol, reaction energy 4 ± 3 kJ/mol  ([1,2] shift of a group)

---

CC(=O)NCC(=O)CCCO
→ CC(=O)NCC1(O)CCCO1: Ea = 154 ± 3 kJ/mol, reaction energy -18 ± 3 kJ/mol
→ CC1=NCC(O)(CCCO)O1: Ea = 197 ± 3 kJ/mol, reaction energy 41 ± 3 kJ/mol
→ C=C=O.NCC(=O)CCCO: Ea = 324 ± 3 kJ/mol, reaction energy 179 ± 3 kJ/mol  (loss of ketene)
→ C.O=C=NCC(=O)CCCO: Ea = 375 ± 3 kJ/mol, reaction energy 70 ± 3 kJ/mol  (loss of methane)
→ C=O.CCC(=O)CNC(C)=O: Ea = 400 ± 3 kJ/mol, reaction energy 82 ± 3 kJ/mol  (loss of formaldehyde)
→ CC(=O)NC=C=O.CCCO: Ea = 402 ± 3 kJ/mol, reaction energy 152 ± 3 kJ/mol

---

CC(=O)CCCl
→ C=C.CC(=O)Cl: Ea = 246 ± 2 kJ/mol, reaction energy 86 ± 2 kJ/mol  (loss of ethylene)
→ C=CC(C)=O.Cl: Ea = 251 ± 2 kJ/mol, reaction energy 75 ± 2 kJ/mol  (loss of hydrogen chloride)
→ C/C(O)=C\CCl: Ea = 276 ± 2 kJ/mol, reaction energy 45 ± 2 kJ/mol  ([1,3] hydrogen shift)
→ C/C(O)=C/CCl: Ea = 284 ± 2 kJ/mol, reaction energy 39 ± 2 kJ/mol  ([1,3] hydrogen shift)
→ C=C(O)CCCl: Ea = 290 ± 2 kJ/mol, reaction energy 48 ± 2 kJ/mol  ([1,3] hydrogen shift)
→ CC1(Cl)CCO1: Ea = 337 ± 2 kJ/mol, reaction energy 82 ± 2 kJ/mol
→ C[C@@]1(O)C[C@H]1Cl: Ea = 354 ± 9 kJ/mol, reaction energy 97 ± 2 kJ/mol
→ C=CCl.CC=O: Ea = 368 ± 2 kJ/mol, reaction energy 132 ± 2 kJ/mol  (loss of acetaldehyde)
→ C.O=C=CCCl: Ea = 376 ± 2 kJ/mol, reaction energy 115 ± 2 kJ/mol  (loss of methane)
→ C=C=O.CCCl: Ea = 377 ± 2 kJ/mol, reaction energy 114 ± 2 kJ/mol  (loss of ketene)

---

N#Cc1ccc(CC(=O)CCCl)cc1
→ C=CC(=O)Cc1ccc(C#N)cc1.Cl: Ea = 252 ± 4 kJ/mol, reaction energy 75 ± 4 kJ/mol  (loss of hydrogen chloride)